Hydrogen transfer between molecules: 12 computed examples (gas phase, no zero-point energy; relative to separate molecules; closed-shell steps only; machine-learned potential)

barrier in kcal/mol
NCc1ccccn1.c1cc[nH]c1 → C1=CC[NH+]=C1.N/C=C1\C=CC=C[N-]1: 52 ± 2
O=[O+][O-].c1ccc(-c2ccco2)nc1 → [O-]OO.c1cccc(-c2ccco2)[n+]#1: 29 ± 2
C1=CSNOC1.CN(N)P(C)O → C1=[S+]NOCC1.CN(N)P(C)[O-]: 50 ± 1
O=[O+][O-].c1ccncc1 → [O-]OO.c1cccc[n+]#1: 29 ± 2
CCO.O=[N+]([O-])c1ccccn1 → CC[O-].O=[N+](O)c1ccccn1: 59 ± 2
O=[O+][O-].c1ccncc1 → C1=CC=CC=[N+]=1.[O-]OO: 29 ± 2
Fc1ccc(-c2ccccn2)cc1.O=[O+][O-] → Fc1ccc(-c2cccc#[n+]2)cc1.[O-]OO: 30 ± 2
COC(C)(F)Cl.NOC(N)=C=S → C=[O+]C(C)(F)Cl.NO/C(N)=C/[S-]: 34 ± 2
c1cc[nH]c1.c1ccncc1 → C1=CC=[N+]=C1.C1=CC[N-]C=C1: 79 ± 2
CC(=O)Oc1ccccn1.CN → C=[NH2+].CC(=O)OC1=CCC=C[N-]1: 71 ± 2
C=[N+](C)[O-].Nc1ccccn1 → C[N+](C)=O.N=c1cccc[n-]1: 39 ± 2
C=C(S)C1=NC1.CC1[SiH2]C1=N → CC(=[SH+])C1=NC1.CC1[SiH]=C1[NH-]: 33 ± 2